Easiest reactions found, calculated (gas phase, electronic energies; reactants and products apart; machine-learned potential, ±0.7 kcal/mol)

product, barrier, reaction energy (kcal/mol)

Start: F.O=CCc1ccncc1
OC(F)Cc1ccncc1	32.9	-13.0
O=CCC1(F)C=CN=CC1	58.9	18.6
Cc1ccncc1.O=CF	62.9	-4.3
O=CCC1=CC(F)N=CC1	63.0	17.0
O=CCC1=CC=NCC1F	65.7	18.2
O=CC[C@@H]1C=CN=C[C@H]1F	69.8	21.5

Start: F.O=CCC1CCC1
OC(F)CC1CCC1	33.1	-11.6
CC1CCC1.O=CF	65.6	-2.4
CC(CC=O)CCF	81.4	-16.2